Computed reactions, easiest found (electronic energies, gas phase; relative to separate molecules; ±0.8 kcal/mol)

# CC1CN=NS1.N=C1CCBS1
* C[C@H]1C=NN([C@]2(N)CCBS2)S1, barrier 32.9 kcal/mol; reaction energy -8.6 kcal/mol  (addition)
* CC1CNN(B2CCC(=N)S2)S1, barrier 41.0 kcal/mol; reaction energy -37.8 kcal/mol  (addition)